Calculated relative energies of isomers, kcal/mol (gas phase, no zero-point energy; best shapes found; machine-learned potential, ±0.8 kcal/mol)

| isomer | energy |
|---|---|
| CCC1=C=C(OC)COCS1 | 0.0 |
| C/C=C(/C#COC)SCOC | 22.1 |
| CCC(=C=C1CO1)SCOC | 27.4 |